Calculated reactions, lowest barriers found (electronic energies, gas phase; reactants and products apart; closed-shell steps only)

# C1=CCC=C1.COC(=O)CSC

| product | barrier (kcal/mol) | reaction energy (kcal/mol) |
|---|---|---|
| COC(O)(CSC)C1C=CC=C1 | 36.2 ± 0.8 | +1.6 ± 0.8 |
| CO/C([O-])=C\[S+](C)C1C=CCC1 | 36.3 ± 0.9 | +17.2 ± 0.8 |
| CO/C(=C/SC)OC1CC=CC1 | 51.6 ± 0.8 | +15.6 ± 0.8 |
| CO[C@@H]1CC=C[C@@H]1C(=O)CSC | 60.8 ± 0.9 | -1.3 ± 0.8 |
| CO[C@@]1(O)CSC[C@@H]2CC=C[C@@H]21 | 82.0 ± 0.8 | -14.2 ± 0.8 |

* * *

# CSc1ccc(N[N+](=O)[O-])o1

| product | barrier (kcal/mol) | reaction energy (kcal/mol) |
|---|---|---|
| CSC1=CC(ON=O)C(=N)O1 | 27.5 ± 0.8 | -8.4 ± 0.8 |
| CSc1ccc(O[N+](=N)[O-])o1 | 68.5 ± 0.8 | +15.0 ± 0.8 |
| CS(=O)c1ccc(NN=O)o1 | 103.5 ± 0.8 | -2.8 ± 0.8 |

* * *

# CC12N=NC1=CN2

| product | barrier (kcal/mol) | reaction energy (kcal/mol) |
|---|---|---|
| C#CC(C)=N.N#N | 11.7 ± 0.5 | -86.7 ± 0.5 |
| CC1=NN=C1C=N | 21.0 ± 0.5 | -25.7 ± 0.5 |
| CC1=NN2[C]C2N1 | 28.5 ± 0.5 | -1.8 ± 0.5 |
| CC12N=CC1=NN2 | 48.7 ± 0.5 | -3.3 ± 0.5 |

* * *

# CC(CN)P1CCOCC1=S

| product | barrier (kcal/mol) | reaction energy (kcal/mol) |
|---|---|---|
| C=CCN.SC1=PCCOC1 | 44.7 ± 0.8 | +29.6 ± 0.8 |
| CC(CN)P1CCOC=C1S | 56.3 ± 0.8 | -1.3 ± 0.8 |
| C=C(S)P(CC=O)C(C)CN | 57.8 ± 0.8 | +5.4 ± 0.8 |
| C=C(C)P1CCOCC1=S.N | 61.6 ± 0.8 | +13.2 ± 0.8 |
| C=CP(C(=S)CO)C(C)CN | 76.3 ± 0.8 | +13.3 ± 0.8 |

* * *

# CP(C)c1ccc(C(=O)O)o1

| product | barrier (kcal/mol) | reaction energy (kcal/mol) |
|---|---|---|
| CP(C)c1ccco1.O=C=O | 67.4 ± 0.8 | -3.4 ± 0.8 |
| CP(C)c1ccc(O)o1.[C-]#[O+] | 100.5 ± 0.9 | +23.3 ± 0.8 |
| CP(C)C1(O)C=CC(=C=O)O1 | 100.7 ± 0.8 | +49.6 ± 0.8 |

* * *

# Cc1ccc(-c2ccc([N+](=O)[O-])o2)cc1

| product | barrier (kcal/mol) | reaction energy (kcal/mol) |
|---|---|---|
| Cc1ccc(C2=CC3O[N+]([O-])=C3O2)cc1 | 62.5 ± 1.1 | +52.7 ± 1.1 |
| Cc1ccc(C23C=CC(=[N+]([O-])O2)O3)cc1 | 78.5 ± 1.1 | +76.7 ± 1.1 |